Easiest reactions found, calculated (gas phase, electronic energies; closed-shell steps only; machine-learned potential, ±0.6 kcal/mol)

# C[C@H]1ONNC[C@@]1(C)N
1. C[C@@H](O)[C@](C)(N)[CH-][NH+]=N; barrier 73 kcal/mol, ΔE = -4 kcal/mol
2. CCONNCC(C)=N; barrier 107 kcal/mol, ΔE = 15 kcal/mol